Hydrogen transfer between molecules, calculated (gas phase, electronic energies; relative to separate molecules; products in contact; closed-shell steps only; machine-learned potential)

barrier, reaction energy in kcal/mol
Cc1nccn1C.NC(S)=C=C=O → Cc1[nH]cc[n+]1C.NC(=S)C#C[O-]: -9.1 ± 0.9, -15.4 ± 0.9
CN([S+]=O)C(=O)N(N)[O-].FC1=C(Cl)N(Br)N1 → CN(S[O-])/C(O)=[N+](/N)[O-].FC1=N[N+](Br)=C1Cl: 34.1 ± 2.3, +27.6 ± 2.3
CC1NN1CP.O=CC1=CCP1 → CC1N=[N+]1CP.[O-]/C=C1\CCP1: 46.9 ± 2.2, +39.7 ± 2.2
C=NC(C)=C=O.SCSCBr → C[N-]C(C)=C=O.SC/[S+]=C\Br: 47.3 ± 2.1, +42.3 ± 2.2
C=C(S)S.NN1CC1CCl → CC(S)=[SH+].[NH-]N1CC1CCl: 54.1 ± 2.1, +44.0 ± 2.1